[1,4] hydrogen shift: 12 computed examples (gas phase, electronic energies; closed-shell steps only)

(barrier, reaction energy; kcal/mol)
C=N/C(SC)=C(\Br)NC | C=NC(SC)/C(Br)=[NH+]/[CH2-] | 79.5 ± 0.6 | 30.3 ± 0.6
C=C(Cl)N1C[SiH]1C | C/C(Cl)=[N+]1\[CH-][SiH]1C | 51.7 ± 0.5 | 24.8 ± 0.5
CCC(=N)N(S)CC | CC/C(N)=[N+](/[S-])CC | 8.3 ± 0.6 | -5.9 ± 0.6
CC[C@@]1(O)CN[C@H]1S | CC[C@@]1([O-])C[NH2+][C@H]1S | 39.3 ± 0.6 | 38.0 ± 0.6
CB1NC=C(Cl)C1=C=O | C=[B-]1NCC(Cl)=C1C#[O+] | 105.0 ± 0.6 | 59.4 ± 2.1
CC(C)=C(N)/C(C)=N/C=O | C=C(/N=C\[O-])C(=[NH2+])C(C)C | 80.5 ± 0.7 | 13.0 ± 0.7
CC(Cl)C#CNS | CC(Cl)C=C=[NH+][S-] | 41.7 ± 0.5 | 2.3 ± 0.5
C/N=C(/O)[C]SN | C=N/C(O)=C/SN | 24.8 ± 0.5 | -28.3 ± 0.5
C=C(Cl)N1C[SiH]1C | C/C(Cl)=[N+]1/C[Si-]1C | 53.5 ± 0.5 | 11.5 ± 0.5
CSC(Br)=C(O)O | C[SH+]/C(Br)=C(\[O-])O | 28.5 ± 0.5 | 25.5 ± 0.5
C=NNPNC | C[N-]N/P=[NH+]/C | 38.7 ± 0.4 | 14.6 ± 0.4
CC1(Cl)C=C1SS | CC1(Cl)CC1=S=S | 35.4 ± 0.5 | -2.2 ± 0.5